Calculated reactions, lowest barriers found (gas phase, electronic energies; products apart; from a machine-learned potential, ±0.6 kcal/mol)

From CC(N=[N+]=[N-])N(C)C

| product | barrier (kcal/mol) | reaction energy (kcal/mol) | kind |
|---|---|---|---|
| C=CN(C)C.[N-]=[N+]=N | 29.3 | 18.7 |  |
| CC(=N)N(C)C.N#N | 38.8 | -61.4 | loss of nitrogen |
| C/N=C/N(C)C.N#N | 39.3 | -52.9 | loss of nitrogen |
| CC1[N-][N+]1(C)C.N#N | 41.0 | 7.4 | loss of nitrogen |
| C/C(=N\N=N)N(C)C | 46.3 | -0.5 | [1,4] hydrogen shift |